Computed reactions, easiest found (electronic energies, gas phase; relative to separate molecules; products apart, ions in contact; closed-shell steps only; machine-learned potential)

From CC(F)(S)CF.O=C1PCC1=S
- CPC(=O)C(=S)SC(C)(F)CF: Ea = 64.8 ± 0.8 kcal/mol, ΔE -23.5 ± 0.8 kcal/mol
From Cl[C@@H]1C[C@H]2NCO[C@H]2O1
- C1=C[C@H]2NCO[C@H]2O1.Cl: Ea = 39.0 ± 0.6 kcal/mol, ΔE +19.1 ± 0.6 kcal/mol  (loss of hydrogen chloride)
- C=N[C@@H]1C[C@@H](Cl)O[C@@H]1O: Ea = 53.2 ± 0.6 kcal/mol, ΔE +9.9 ± 0.6 kcal/mol
- NCO[C@@H]1C=C[C@@H](Cl)O1: Ea = 66.4 ± 0.6 kcal/mol, ΔE +15.0 ± 0.6 kcal/mol
- Cl[C@H]1CO[C@@H]2OCN[C@@H]21: Ea = 71.5 ± 0.7 kcal/mol, ΔE +5.7 ± 0.6 kcal/mol
- O=C(Cl)CC1COCN1: Ea = 73.9 ± 0.6 kcal/mol, ΔE +1.3 ± 0.6 kcal/mol
- C1=C[C@H]2NCO[C@H]2[OH+]1.[Cl-]: Ea = 87.8 ± 0.6 kcal/mol, ΔE +65.6 ± 0.6 kcal/mol  (loss of chloride)
- O[C@@H]1OCN[C@@H]1/C=C/Cl: Ea = 89.5 ± 0.7 kcal/mol, ΔE +15.4 ± 0.7 kcal/mol
From CC1C=NC=C=N1
- C/C=C/N=C\C#N: Ea = 9.4 ± 2.1 kcal/mol, ΔE -44.4 ± 0.6 kcal/mol  (ring opening)
- C#C/N=C\C.C#N: Ea = 33.9 ± 0.5 kcal/mol, ΔE -1.0 ± 0.5 kcal/mol  (retro-[4+2] cycloaddition)
- CC1=N[C]C=NC1: Ea = 44.8 ± 2.1 kcal/mol, ΔE +2.4 ± 0.5 kcal/mol  ([1,6] hydrogen shift)